Computed activation energies (gas phase, electronic energies; ±3 kJ/mol)

CN1[C@H](C=O)[C@H:1]2[CH2:2][O:3][C@@H:4]12>>CN(C(C=O)[CH:1]=[CH2:2])[CH:4]=[O:3]
broken C1–C4, C2–O3
barrier 141 kJ/mol

CN1[C@@H](C=O)[C@@H:1]2[CH2:2][O:3][C@H:4]12>>CN1C(C=O)[CH:1]=[CH:4]1.[CH2:2]=[O:3]
broken C1–C2, O3–C4
barrier 187 kJ/mol

C([C@H:3]1[C@@H]2CO[C@@H]2[N:2]1[CH3:1])=[O:4]>>C(=[CH:3]/[C@@H]1CO[C@@H]1[N:2]=[CH2:1])/[OH:4]
broken C1–H5, N2–C3; formed O4–H5
barrier 205 kJ/mol

C([C@@H:3]1[C@H]2CO[C@H]2[N:2]1[CH3:1])=[O:4]>>C(=[CH:3]\[C@H]1CO[C@H]1[N:2]=[CH2:1])/[OH:4]
broken C1–H5, N2–C3; formed O4–H5
barrier 252 kJ/mol